Loss of hydrogen bromide: 6 computed examples (gas phase, electronic energies; products apart; closed-shell steps only; from a machine-learned potential, ±0.6 kcal/mol)

barrier, reaction energy in kcal/mol
CC(C)[C@H]1CC[C@H]1Br → Br.CC(C)C1C=CC1: 59.1, 26.2
COC[C@H](N)[C@](C)(Cl)Br → Br.COC/C(N)=C(/C)Cl: 56.7, 15.1
COC[C@H](N)[C@](C)(Cl)Br → Br.C=C(Cl)C(N)COC: 51.8, 20.1
CSCC(C)(Br)C=O → Br.C=C(C=O)CSC: 51.8, 18.3
CC[C@H](SC)[C@H](C)Br → Br.C=CC(CC)SC: 56.2, 21.8
C=CN(C)C#CCCBr → Br.C=CC#CN(C)C=C: 59.1, 19.5